Computed reactions, easiest found (gas phase, electronic energies; products apart)

Reactant: CC(=C=S)C(C)(CCO)OF
Product: C[C@]1(CCO)O[C@@]1(C)C(F)=S
Barrier: 146 ± 9 kJ/mol
Reaction energy: -308 ± 3 kJ/mol

Reactant: CC(=C=S)C(C)(CCO)OF
Product: COC(F)(CCO)C(C)=C=S
Barrier: 168 ± 4 kJ/mol
Reaction energy: -305 ± 3 kJ/mol

Reactant: CC(=C=S)C(C)(CCO)OF
Product: C=C(CCO)C(C)=C=S.OF
Barrier: 221 ± 3 kJ/mol
Reaction energy: +79 ± 3 kJ/mol

---

Reactant: CC1=CCCCC1(F)OBr
Product: C[C@]12O[C@@]1(F)CCC[C@H]2Br
Barrier: 165 ± 10 kJ/mol
Reaction energy: -98 ± 3 kJ/mol

Reactant: CC1=CCCCC1(F)OBr
Product: C/C(=C/CCCBr)C(=O)F
Barrier: 216 ± 9 kJ/mol
Reaction energy: -135 ± 3 kJ/mol

Reactant: CC1=CCCCC1(F)OBr
Product: CC1=CCCC=C1OBr.F
Barrier: 226 ± 3 kJ/mol
Reaction energy: +82 ± 3 kJ/mol

Reactant: CC1=CCCCC1(F)OBr
Product: CC1=C(OBr)CCC=C1.F
Barrier: 240 ± 3 kJ/mol
Reaction energy: +74 ± 3 kJ/mol

Reactant: CC1=CCCCC1(F)OBr
Product: CC1=C(F)CCC=C1.OBr
Barrier: 263 ± 3 kJ/mol
Reaction energy: +98 ± 3 kJ/mol

---

Reactant: CN[C@H]1C=C(C)CC[C@@H]1C
Product: C=N.C[C@H]1C=C[C@@H](C)CC1
Barrier: 227 ± 3 kJ/mol
Reaction energy: +79 ± 3 kJ/mol

Reactant: CN[C@H]1C=C(C)CC[C@@H]1C
Product: C=C(C)/C=C/NC.C=CC
Barrier: 269 ± 3 kJ/mol
Reaction energy: +157 ± 3 kJ/mol